Calculated reactions, lowest barriers found (electronic energies, gas phase; products apart; ±0.03 eV)

reaction, barrier, reaction energy (eV)
O=C(F)CC1CCC[SiH2]1 >> F[C@@H]1C[C@@H]2CCC[Si@@H]2O1  2.37  -1.08
O=C(F)CC1CCC[SiH2]1 >> F.O=C=CC1CCC[SiH2]1  2.72  1.44
O=C(F)CC1CCC[SiH2]1 >> O=CC[C@@H]1CCC[Si@H]1F  2.95  -1.36
O=C(F)CC1CCC[SiH2]1 >> O/C(F)=C/C1CCC[SiH2]1  3.45  1.07
O=C(F)CC1CCC[SiH2]1 >> O[C@@]1(F)C[C@@H]2C[C@H]1C[SiH2]2  3.77  0.21
O=C(F)CC1CCC[SiH2]1 >> C1=[SiH]CCC1.C=C(O)F  3.78  3.04
O=C(F)CC1CCC[SiH2]1 >> FCC1CCC[SiH2]1.[C-]#[O+]  3.87  0.88